Ring closure (ring of 6): 12 computed examples (gas phase, electronic energies; closed-shell steps only; machine-learned potential)

barrier, reaction energy in kJ/mol
C=C/C=C\C(=C)O>>OC1=CC=CCC1  128 ± 1  -80 ± 1
C=C(/C=C\[N+](=O)[O-])c1ccncc1>>[O-][N+]1=CC=C(c2ccncc2)CO1  105 ± 4  -14 ± 4
C=C/C=C\c1ccco1>>C1=CCC2C=COC2=C1  151 ± 2  -5 ± 2
C=C/C=C\C(=O)O>>OC1=CC=CCO1  134 ± 1  +60 ± 1
O=C=C=C=N/C=C\O>>O=C1C#CN=CC1O  287 ± 2  +170 ± 2
C=C/C=C\C#N>>C1=CC=CCN=1  243 ± 2  +202 ± 2
C=C/C=C\C=C>>C1=CCCC=C1  130 ± 1  -70 ± 1
C=C/C=C\C(=O)OC>>COC1=CC=CCO1  137 ± 1  +69 ± 1
C=C(/C=C\[N+](=O)[O-])SC>>CSC1=CC=[N+]([O-])OC1  107 ± 3  -10 ± 3
C=C/C=C\C(N)=O>>NC1=CC=CCO1  119 ± 2  +46 ± 2
C=C(C)C#C/C(=C\C)CO>>CC1=C=C=C(CO)C(C)C1  367 ± 9  +148 ± 2
C=C(O)/C=C\C#N>>OC1=CC=C=NC1  251 ± 9  +201 ± 2